Computed reactions, easiest found (gas phase, electronic energies; relative to separate molecules; products apart, ions in contact; closed-shell steps only; from a machine-learned potential)

COC(CC(C)C)(OC)OC(F)(F)F
- COC(=O)CC(C)C.COC(F)(F)F: Ea = 61.1 ± 1.0 kcal/mol, energy change -9.5 ± 1.0 kcal/mol

---

CCC(CS(C)=O)(OC)OC
- [CH2-][S+](O)CC(CC)(OC)OC: Ea = 53.5 ± 0.8 kcal/mol, energy change 31.4 ± 0.8 kcal/mol  ([1,3] hydrogen shift)
- C/C=C(\CS(C)=O)OC.CO: Ea = 64.9 ± 0.8 kcal/mol, energy change 19.2 ± 0.8 kcal/mol  (loss of methanol)
- CC=C(OC)OC.[CH2-][S+](C)O: Ea = 83.2 ± 0.8 kcal/mol, energy change 50.9 ± 0.8 kcal/mol
- CC.COC(=CS(C)=O)OC: Ea = 112.0 ± 0.8 kcal/mol, energy change 22.8 ± 0.8 kcal/mol  (loss of ethane)

---

COC(COC(F)(F)F)(OC)C1CC1
- C.COC(OC(F)(F)F)C(=O)C1CC1: Ea = 98.3 ± 1.0 kcal/mol, energy change -2.5 ± 1.0 kcal/mol  (loss of methane)

---

C=C(C)C(=S)S.ONCC=C=S
- C=C(C)/C(S)=[S+]/C([S-])=C\CNO: Ea = 11.6 ± 0.8 kcal/mol, energy change 0.9 ± 0.9 kcal/mol  (addition)
- CC(C)=C(S)SS[C]/C=C/NO: Ea = 32.6 ± 1.0 kcal/mol, energy change 3.3 ± 0.9 kcal/mol  (addition)
- CC(C)=C([S-])S.O=[NH+]CC=C=S: Ea = 40.4 ± 2.2 kcal/mol, energy change 24.3 ± 2.2 kcal/mol  (hydrogen transfer between molecules)

---

CCCC(F)(C=N)SC
- C=S.CCC/C(F)=C/N: Ea = 45.7 ± 0.6 kcal/mol, energy change 28.5 ± 0.6 kcal/mol
- C=CC.CS/C(F)=C/N: Ea = 67.4 ± 0.6 kcal/mol, energy change 26.9 ± 0.6 kcal/mol  (loss of propene)
- CCCC(=C=N)SC.F: Ea = 68.3 ± 0.7 kcal/mol, energy change 19.6 ± 0.6 kcal/mol  (loss of hydrogen fluoride)
- C#N.CCC[C-](F)[SH+]C: Ea = 80.5 ± 0.6 kcal/mol, energy change 77.1 ± 0.6 kcal/mol  (loss of hydrogen cyanide)
- C=N.CC/C=C(/F)SC: Ea = 84.9 ± 2.1 kcal/mol, energy change 31.9 ± 0.6 kcal/mol
- C=N.CC/C=C(\F)SC: Ea = 85.9 ± 0.6 kcal/mol, energy change 29.7 ± 0.6 kcal/mol
- CCCC(=S)C=N.CF: Ea = 87.1 ± 0.7 kcal/mol, energy change 21.5 ± 0.6 kcal/mol  (loss of fluoromethane)

---

CN(S)C1=CN(Br)O1
- CN(S)C(=O)/C=N/Br: Ea = 4.5 ± 0.6 kcal/mol, energy change -69.2 ± 0.6 kcal/mol  (ring opening)
- CN(S)C1(Br)C=NO1: Ea = 14.0 ± 2.1 kcal/mol, energy change -26.4 ± 0.6 kcal/mol  ([1,3] shift of a group)